Loss of formaldehyde, calculated (electronic energies, gas phase; products apart; closed-shell steps only)

barrier, reaction energy in kcal/mol
- CCC(CO)C(C)=C=O → C=O.CC/C=C(/C)C=O: 54 ± 1, +15 ± 1
- O=C(CCCO)NCC1CC1 → C=O.CCC(=O)NCC1CC1: 97 ± 1, +22 ± 1
- NN[C@]12C[C@H](COCO)[C@H]1O2 → C=O.NN[C@]12C[C@H](CO)[C@H]1O2: 52 ± 1, +20 ± 1
- CC(S)C(C)(C)OCN=O → C=O.CC(S)C(C)(C)N=O: 57 ± 1, +11 ± 1
- COCc1cc(=O)[nH]c(=O)[nH]1 → C=C1CC(=O)NC(=O)N1.C=O: 58 ± 1, +20 ± 1
- CP(C)(=O)CC(=O)NCCO → C=O.CNC(=O)CP(C)(C)=O: 89 ± 1, +25 ± 1
- C=CN(CN)OC → C/C=N/CN.C=O: 35 ± 1, -22 ± 1
- BCOCN=C → BCN=C.C=O: 46 ± 1, +12 ± 1
- N=CC#CSCCO → C=O.CSC#CC=N: 88 ± 2, +20 ± 1
- C#CC(F)(C=C)CO → C#C/C(F)=C\C.C=O: 47 ± 1, +15 ± 1